Calculated relative energies of isomers, kJ/mol (electronic energies, gas phase; best shapes found; ±3 kJ/mol)

isomer,energy
COC1CCC(=S)C1(O)O,0
C=C(OC)C(O)(O)C(C)=S,63
C=C(S)C(O)(O)C(=C)OC,83
C=C(S)[C@]1(O)C[C@@]1(O)OC,133

---

isomer,energy
O=C(SP)C1=CC1,0
POC(=S)C1=CC1,36
OC(SP)=C1C=C1,99
PSC1=C2CC2O1,223